Calculated reactions (electronic energies, gas phase; relative to separate molecules; closed-shell steps only)

Reactions of CC(=S)[C@@H]1O[C@H](N)C1=O
1. C/C(S)=C/OC=N.[C-]#[O+]; Ea = 36 ± 1 kcal/mol  (loss of carbon monoxide)
2. CC(=S)C=O.NC=C=O; Ea = 39 ± 1 kcal/mol  (retro-[2+2] cycloaddition)
3. CC(=S)C(O)C(=O)C=N; Ea = 39 ± 1 kcal/mol
4. CC(=S)C(=O)C(=O)CN; Ea = 49 ± 2 kcal/mol
5. CC(=S)C(=O)C(O)C=N; Ea = 56 ± 1 kcal/mol

Reactions of NC[C@@H]1CCC[C@@H](O[N+](=O)[O-])C1
1. NCC1CCCC(=O)C1.O=NO; Ea = 47 ± 1 kcal/mol

Reactions of C=C(S)O/C(C)=N/C
1. C=C([S-])O/C(C)=[NH+]/C; Ea = 8 ± 1 kcal/mol  ([1,5] hydrogen shift)
2. C/N=C(\C)O.C=C=S; Ea = 46 ± 1 kcal/mol
3. C#CS.CNC(C)=O; Ea = 49 ± 1 kcal/mol

Reactions of C/N=C(\C#CN)C[SiH3]
1. CNC(=C=C=[NH2+])C[SiH2-]; Ea = 44 ± 1 kcal/mol  ([1,4] hydrogen shift)
2. CNC(=C=C=N)C[SiH3]; Ea = 68 ± 1 kcal/mol  ([1,5] hydrogen shift)

Reactions of NCC(=O)Oc1ccccc1
1. N/C=C(/O)Oc1ccccc1; Ea = 74 ± 1 kcal/mol  ([1,3] hydrogen shift)
2. NCC(=O)O.c1ccccc#1; Ea = 76 ± 1 kcal/mol

Reactions of CC[C@@H]1/C(=N/C)C[C@]1(C)SC
1. C=C.CNC1=CC(C)(SC)C1; Ea = 63 ± 1 kcal/mol  (loss of ethylene)
2. C=C=NC.CC/C=C(/C)SC; Ea = 64 ± 2 kcal/mol  (retro-[2+2] cycloaddition)
3. C=C1C/C(=N\C)C1CC.CS; Ea = 75 ± 2 kcal/mol  (loss of methanethiol)

Reactions of O=C(O)CCC(=O)Oc1ccccc1
1. O=C(CC=C(O)O)Oc1ccccc1; Ea = 80 ± 1 kcal/mol  ([1,3] hydrogen shift)
2. O.O=C=CCC(=O)Oc1ccccc1; Ea = 80 ± 1 kcal/mol  (loss of water)
3. CCC(=O)Oc1ccccc1.O=C=O; Ea = 81 ± 1 kcal/mol  (loss of carbon dioxide)

Reactions of CCSC(C)=O.CN1CC1CO
1. CCS[C@@](C)(O)OC[C@@H]1CN1C; Ea = 45 ± 1 kcal/mol  (addition)
2. CCSCN(C)C(CO)C(C)=O; Ea = 77 ± 1 kcal/mol

Reactions of O=C(O)CCC(=O)F.[CH2-][S+](C)C
1. C[S+](C)C.O=C(F)C/C=C(\[O-])O; Ea = 14 ± 1 kcal/mol  (hydrogen transfer between molecules)
2. [CH2-][S+](C)COC(F)CCC(=O)O; Ea = 74 ± 1 kcal/mol  (addition)

Reactions of CC(=C=CO)NCS
1. CC(/C=C\O)=[NH+]\C[S-]; Ea = 30 ± 1 kcal/mol  ([1,5] hydrogen shift)
2. C/C(=C/C=O)NCS; Ea = 45 ± 1 kcal/mol  ([1,3] hydrogen shift)
3. C=NC(C)=C=CO.S; Ea = 46 ± 1 kcal/mol  (loss of hydrogen sulfide)
4. C#C/C(C)=N/CS.O; Ea = 51 ± 1 kcal/mol  (loss of water)
5. CC#CCO.N=CS; Ea = 57 ± 1 kcal/mol

Reactions of C=CO[C@@](C)(Br)[C@H](NN)OC
1. Br.C=COC(=C)C(NN)OC; Ea = 39 ± 1 kcal/mol  (loss of hydrogen bromide)
2. C=COC(C)(Br)/C=N\N.CO; Ea = 67 ± 1 kcal/mol  (loss of methanol)
3. C#C.CO[C@@H](NN)[C@@](C)(O)Br; Ea = 85 ± 1 kcal/mol  (loss of acetylene)
4. C=CO[C@@](C)(Br)[C@H](NN)[OH+][CH2-]; Ea = 94 ± 1 kcal/mol  ([1,2] hydrogen shift)

Reactions of C=CSC(C=C)P(C)C
1. CP(C)/C=C/CCC=S; Ea = 24 ± 1 kcal/mol  ([3,3] sigmatropic shift)
2. C/C=C/P(C)C.C=C=S; Ea = 45 ± 1 kcal/mol
3. C=C[C-](/[S+]=C\C)P(C)C; Ea = 56 ± 1 kcal/mol  ([1,4] hydrogen shift)